Calculated reactions, lowest barriers found (gas phase, no zero-point energy; reactants and products apart; closed-shell steps only)

From FC1NNCS1.SC1=CS1

| product | reaction energy (kJ/mol) | barrier (kJ/mol) | kind |
|---|---|---|---|
| FC1N[NH+](/C=C(\[S-])S)CS1 | -152 ± 3 | 89 ± 3 |  |

* * *

From C=CC(CN)CC=O

| product | reaction energy (kJ/mol) | barrier (kJ/mol) | kind |
|---|---|---|---|
| C=C[C@H]1CN[C@H](O)C1 | -29 ± 2 | 129 ± 2 |  |
| C=C[C@H]1CN[C@@H](O)C1 | -27 ± 2 | 141 ± 2 |  |
| C=COC/C=C/CN | +70 ± 2 | 203 ± 2 | [3,3] sigmatropic shift |
| C=C/C=C\N.C=CO | +97 ± 2 | 249 ± 2 |  |
| NCC1=CCC(O)C1 | -41 ± 2 | 256 ± 2 |  |
| C[C@H]1OC=C[C@H]1CN | -16 ± 2 | 285 ± 2 |  |
| C/C=C/CN.C=C=O | +85 ± 2 | 288 ± 2 | loss of ketene |
| C[C@H]1C(=O)C[C@@H]1CN | -22 ± 2 | 308 ± 2 |  |
| C[C@H]1NC[C@@H]1CC=O | +23 ± 2 | 311 ± 2 |  |

* * *

From CC#CC1=[NH+]C=CC1C(C)(C)C

| product | reaction energy (kJ/mol) | barrier (kJ/mol) | kind |
|---|---|---|---|
| CC#CC1[NH+]=CC=C1C(C)(C)C | +9 ± 4 | 92 ± 4 | [1,5] hydrogen shift |
| CC#CC1(C(C)(C)C)C=CC=[NH+]1 | +19 ± 4 | 105 ± 4 | [1,5] shift of a group |
| CC#CC1=CC(C(C)(C)C)C=[NH+]1 | +17 ± 4 | 131 ± 4 | [1,5] shift of a group |

* * *

From CC1=C[C@]2(C)C=N[C@H]1[C@H]2C

| product | reaction energy (kJ/mol) | barrier (kJ/mol) | kind |
|---|---|---|---|
| C#N.CC1=CC(C)C(C)=C1 | +18 ± 3 | 127 ± 3 | retro-[4+2] cycloaddition |
| C=C1[C@H]2N[C@H]3[C@@H]1[C@@]3(C)[C@@H]2C | +18 ± 3 | 224 ± 3 |  |
| C#CC.CC1=CN=CC1C | +152 ± 3 | 241 ± 3 | retro-[4+2] cycloaddition |
| C=CC1(C)C=C(C)C=NC1 | +8 ± 3 | 303 ± 3 |  |

* * *

From CS[C@H]1C[C@@H]1[SiH3]

| product | reaction energy (kJ/mol) | barrier (kJ/mol) | kind |
|---|---|---|---|
| CS/C=C/C[SiH3] | -30 ± 2 | 272 ± 9 |  |
| CS/C(C)=C\[SiH3] | -36 ± 2 | 286 ± 9 |  |
| CS/C(C)=C/[SiH3] | -43 ± 2 | 286 ± 9 |  |

* * *

From C[C@H](O)[C@]1(C)BC=CO1

| product | reaction energy (kJ/mol) | barrier (kJ/mol) | kind |
|---|---|---|---|
| C/C=C(/C)O/C=C\BO | -73 ± 3 | 112 ± 3 |  |
| CC(O)C1=[O+]C=C[BH2-]C1 | +134 ± 3 | 175 ± 3 |  |
| C[C@@H](/B=C\C=O)[C@H](C)O | +98 ± 3 | 221 ± 3 |  |
| C[C@@H]1O[C@H]2CB[C@]1(C)O2 | +29 ± 3 | 230 ± 3 |  |
| C=C(B/C=C\O)C(C)O | +60 ± 3 | 233 ± 3 |  |
| CC1[OH+][BH-]2C(C=O)C21C | +102 ± 3 | 233 ± 3 |  |
| C=C1[BH-](CC=O)[OH+]C1C | +39 ± 3 | 278 ± 3 |  |
| C=CC1(C)BC=CO1.O | +69 ± 3 | 299 ± 3 | loss of water |
| C=C(BCC=O)C(C)O | +60 ± 3 | 301 ± 3 |  |